Calculated reaction energies (gas phase, electronic energies; products apart; closed-shell steps only; from a machine-learned potential)

{"reactant": "CCC/C=C(\\C)P", "reactions_kcal_mol": [{"product": "C=C.C=CC(C)P", "reaction_energy": 27.6, "error": 0.5, "type": "loss of ethylene"}, {"product": "C.CCCC=C=P", "reaction_energy": 25.9, "error": 0.5, "type": "loss of methane"}]}

* * *

{"reactant": "NC1=C2OCCP2CC1", "reactions_kcal_mol": [{"product": "C=C.[NH2+]=C1CCP=C1[O-]", "reaction_energy": 24.3, "error": 0.6, "type": "retro-[3+2] cycloaddition"}, {"product": "NC1CCP2=CCOC=21", "reaction_energy": 57.5, "error": 2.1, "type": "[1,4] hydrogen shift"}, {"product": "C/C=C(/N)C1=PCCO1", "reaction_energy": 4.4, "error": 0.6}]}

* * *

{"reactant": "FC1SCC=C1Cl", "reactions_kcal_mol": [{"product": "Clc1ccsc1.F", "reaction_energy": -7.5, "error": 0.5, "type": "loss of hydrogen fluoride"}, {"product": "FC1CSC=C1Cl", "reaction_energy": -0.3, "error": 0.5, "type": "[1,3] shift of a group"}, {"product": "C=C[C@]1(Cl)S[C@H]1F", "reaction_energy": 22.0, "error": 0.5, "type": "[1,3] shift of a group"}, {"product": "C=C/C(Cl)=C(/F)S", "reaction_energy": 18.7, "error": 0.5}, {"product": "C=CC(Cl)C(F)=S", "reaction_energy": 15.0, "error": 0.5}]}